Calculated reactions, lowest barriers found (electronic energies, gas phase; products in contact; from a machine-learned potential)

reaction, barrier, reaction energy (kcal/mol)
COCCC([O-])(CCCl)OC >> C=C.COCCC(=O)OC.[Cl-]  21.1 ± 0.8  -20.1 ± 0.8
COCCC([O-])(CCCl)OC >> C=C.COC(=O)CCCl.C[O-]  40.9 ± 0.8  20.4 ± 0.8
COCCC([O-])(CCCl)OC >> C=CC(O)(CCOC)OC.[Cl-]  49.2 ± 0.8  -20.7 ± 0.8
COCCC([O-])(CCCl)OC >> COC[CH-]C(O)(CCCl)OC  51.7 ± 0.8  31.2 ± 0.8
COCCC([O-])(CCCl)OC >> C=O.CCC([O-])(CCCl)OC  71.1 ± 0.8  0.3 ± 0.8
COC(C)([O-])CP(C)C >> [CH2-]P(C)CC(C)(O)OC  16.0 ± 0.6  15.5 ± 0.6
COC(C)([O-])CP(C)C >> COC(C)=O.[CH2-]P(C)C  21.7 ± 0.6  19.9 ± 0.7
COC(C)([O-])CP(C)C >> [CH2-]C(C)(OC)OP(C)C  29.5 ± 0.6  27.4 ± 0.6
COC(C)([O-])CP(C)C >> COC(C)(O)[CH-]P(C)C  41.4 ± 0.6  22.2 ± 0.7
COC(C)([O-])CP(C)C >> [CH2-]C(O)(CP(C)C)OC  46.5 ± 0.6  35.0 ± 0.6
COC(C)([O-])CC(F)F >> COC(C)=O.[CH2-]C(F)F  25.8 ± 0.6  24.9 ± 0.6
COC(C)([O-])CC(F)F >> COC(C)(O)C[C-](F)F  28.4 ± 0.6  27.9 ± 0.6
COC(C)([O-])CC(F)F >> COC(C)(O)[CH-]C(F)F  41.6 ± 0.6  24.4 ± 0.6
COC(C)([O-])CC(F)F >> [CH2-]C(O)(CC(F)F)OC  47.5 ± 0.6  35.7 ± 0.6
COC(C)([O-])CC(F)F >> COC(C)([O-])/C=C/F.F  61.6 ± 0.6  15.9 ± 0.6
COC(C)([O-])CC(F)F >> COC1(C)CO1.F[CH-]F  82.1 ± 0.7  76.5 ± 0.7
COC([O-])(CSC)CC1CC1 >> COC(=O)CC1CC1.[CH2-]SC  31.3 ± 0.8  25.8 ± 0.8
COC([O-])(CSC)CC1CC1 >> COC(O)([CH-]C1CC1)CSC  45.4 ± 0.8  32.5 ± 0.8
COC([O-])(CSC)CC1CC1 >> [CH2-][C@@H]1CO[C@](CSC)(OC)C1  51.3 ± 0.8  30.6 ± 0.8
COC([O-])(CSC)CC1CC1 >> [CH2-]C(CC1CC1)(OC)OSC  55.1 ± 0.8  54.7 ± 0.8
COC([O-])(CSC)CC1CC1 >> COC(C[S-])(CC1CC1)OC  55.8 ± 0.8  -0.2 ± 0.8
COC([O-])(CSC)CC1CC1 >> COC1(CSC)C[CH-]CCO1  63.8 ± 1.1  33.9 ± 2.2
COC(C)([O-])Cc1ccc(C(F)(F)F)cc1 >> COC(C)(O)[CH-]c1ccc(C(F)(F)F)cc1  38.6 ± 1.1  8.9 ± 1.1
COC(C)([O-])Cc1ccc(C(F)(F)F)cc1 >> [CH2-]C(O)(Cc1ccc(C(F)(F)F)cc1)OC  49.4 ± 1.1  35.1 ± 1.1
COC(C)([O-])CF >> COC(C)(O)[CH-]F  45.6 ± 0.5  34.6 ± 0.5
COC(C)([O-])CF >> [CH2-]C(O)(CF)OC  48.0 ± 0.5  33.6 ± 0.5
COCCC(C)([O-])OC >> C=C.COC(C)=O.C[O-]  33.8 ± 0.4  15.8 ± 0.4
COCCC(C)([O-])OC >> [CH2-]C(O)(CCOC)OC  45.9 ± 0.4  33.8 ± 0.4
COCCC(C)([O-])OC >> COC[CH-]C(C)(O)OC  45.9 ± 0.4  30.0 ± 0.4
COCCC(C)([O-])OC >> C=CC(C)([O-])OC.CO  47.6 ± 0.4  -2.4 ± 0.4
COCCC(C)([O-])OC >> C.COC(C)([O-])CC=O  66.8 ± 0.5  -6.1 ± 0.4
COCCC(C)([O-])OC >> COC(C)(CC[O-])OC  74.0 ± 0.4  17.5 ± 0.4
CC#CCC([O-])(CNC(C)=O)OC >> CC#CCC(O)(C/N=C(/C)[O-])OC  7.0 ± 0.9  1.6 ± 0.9
CC#CCC([O-])(CNC(C)=O)OC >> COC1(CNC(C)=O)C[C-]=C(C)O1  26.8 ± 0.9  14.2 ± 0.9
CC#CCC([O-])(CNC(C)=O)OC >> C=[NH+]C(C)=O.CC#CCC(=O)[O-].[CH3-]  73.0 ± 2.2  42.9 ± 2.2